Easiest calculated reactions found for CC(=O)CCN=C=O, by partner (gas phase, electronic energies; relative to separate molecules; machine-learned potential, ±0.7 kcal/mol)

| partner | products | barrier (kcal/mol) | reaction energy (kcal/mol) |
|---|---|---|---|
| dimethylborane | CB(C)O/C=N/CCC(C)=O | 9.7 | -37.7 |
| acetic acid | CC(=O)CC/N=C(/O)OC(C)=O | 18.9 | 4.4 |
| hydrogen chloride | CC(=O)CCNC(=O)Cl | 21.5 | -17.1 |
| ammonia | CC(N)(O)CCN=C=O | 32.2 | -6.9 |
| isoprene | C=C(C)C(C)C(=O)/N=C/CC(C)=O | 40.2 | -10.5 |
| hydrogen cyanide | C/C(=C/CN=C=O)OC=N | 40.9 | 3.2 |